Calculated reaction path (gas phase, electronic energies; machine-learned potential, ±0.02 eV)

CCC(C)=C=C(N)O → CC/C(C)=C/C(N)=O ([1,3] hydrogen shift)

Start (Å)
C 1.414 -1.493 1.572
C 1.044 -1.253 0.109
C -0.215 -0.433 -0.045
C -1.502 -1.108 0.360
C -0.191 0.801 -0.501
C -0.379 2.024 -0.944
N -0.737 2.394 -2.241
O -0.263 3.150 -0.168
H 2.328 -2.082 1.648
H 0.629 -2.033 2.101
H 1.577 -0.546 2.084
H 0.898 -2.217 -0.387
H 1.863 -0.745 -0.396
H -2.355 -0.458 0.185
H -1.484 -1.382 1.416
H -1.637 -2.030 -0.209
H -0.659 1.628 -2.891
H -0.213 3.196 -2.559
H 0.015 2.869 0.707

Saddle point (Å), 1.26 eV above the start
C 1.226 -1.388 1.821
C 1.319 -1.191 0.309
C 0.229 -0.290 -0.210
C -1.105 -0.967 -0.400
C 0.493 1.014 -0.411
C -0.440 2.043 -0.793
N -1.530 2.052 -1.552
O 0.018 3.145 -0.305
H 2.007 -2.058 2.176
H 0.265 -1.815 2.111
H 1.336 -0.431 2.328
H 1.256 -2.163 -0.190
H 2.283 -0.748 0.060
H -1.936 -0.266 -0.456
H -1.312 -1.645 0.429
H -1.096 -1.578 -1.307
H -1.858 1.203 -1.968
H -1.941 2.926 -1.827
H 0.918 2.441 0.022

Product (Å), -1.66 eV from the start
C 1.143 -1.357 1.872
C 1.250 -1.115 0.366
C 0.178 -0.188 -0.143
C -1.189 -0.801 -0.270
C 0.486 1.091 -0.402
C -0.404 2.202 -0.827
N -1.450 1.898 -1.657
O -0.202 3.341 -0.446
H 1.918 -2.044 2.206
H 0.179 -1.785 2.143
H 1.259 -0.419 2.414
H 1.174 -2.070 -0.161
H 2.230 -0.696 0.137
H -1.986 -0.064 -0.249
H -1.355 -1.513 0.536
H -1.263 -1.367 -1.203
H -1.416 1.054 -2.198
H -1.915 2.689 -2.067
H 1.497 1.431 -0.213

Changing bonds at start, saddle and product (Å; atoms numbered as listed): O8–H19 0.96, 1.19, 2.57; C5–H19 2.40, 1.55, 1.08